Calculated relative energies of isomers, kcal/mol (gas phase, electronic energies; best shapes found; machine-learned potential)

BrC1CC=CCO1 < BrCC1C=CCO1 < OC/C=C\C=C/Br
0.0, 4.5 ± 0.5, 14.9 ± 0.5

---

CC(=O)N=C=CCCN < CC(=O)NC1=CC1CN < C/C(O)=N\C1=CC1CN
0.0, 16.3 ± 0.6, 26.9 ± 0.6

---

C/C(=C/S)CCCC#N < C=C(C)CSCCC#N < CC1(C)CSCC=C=N1 < C=C(C)CSCC=C=N
0.0, 1.9 ± 0.6, 24.3 ± 0.6, 29.6 ± 0.6

---

CC/C=C/SCCC(C)=O < C[C@]1(O)CCS[C@H]1C1CC1 < C=CCCSCCC(C)=O < CC(=O)CCSCC1CC1 < C/C(O)=C\CSCC1CC1
0.0, 0.1 ± 0.7, 3.1 ± 0.7, 7.6 ± 0.7, 18.2 ± 0.7

---

C/N=C1/CCCC(C)=N1 < CNC1=CCCC(C)=N1 < C=NC1=NC(C)CCC1 < C/N=C1/CCCC2CN12 < CN=C=CCCC(C)=N
0.0, 3.9 ± 0.6, 5.8 ± 0.6, 22.5 ± 0.6, 29.7 ± 0.6

---

CCSC(C)(F)F < CCSCC(F)F < CCSC(F)CF
0.0, 2.7 ± 0.5, 12.9 ± 0.5

---

NCc1co[n+]([O-])c1 < NC=C=C/C=[N+](/[O-])O < NCC1=CC1[N+](=O)[O-] < [O-]/[N+](O)=C/C=C1/CN1 < NCC1=CC1ON=O < NCC1(ON=O)C=C1 < [O-][N+]([O-])=C/C=C1\C[NH2+]1 < [NH2+]=CC1=CC1N([O-])O
0.0, 28.3 ± 0.6, 33.0 ± 0.6, 37.1 ± 0.6, 37.4 ± 0.6, 39.4 ± 0.6, 62.1 ± 0.6, 74.1 ± 2.1

---

CSSCCS(C)(=O)=O < CSCSCS(C)(=O)=O < CCS(=O)(=O)SCSC < [CH2-][S+](C)SCS(C)(=O)=O < CSCSC=S(C)(=O)O < C=S(=O)(O)CSCSC < CSC1SCS1(C)(=O)O
0.0, 6.7 ± 0.6, 7.6 ± 0.6, 43.4 ± 0.6, 48.1 ± 0.6, 55.7 ± 0.6, 63.2 ± 0.7

---

C=C/C=N\C(C)=O < CC=C=NC(C)=O < CC(=O)NC1=CC1 < C=C[C]NC(C)=O
0.0, 8.0 ± 0.5, 27.2 ± 0.5, 38.3 ± 0.5

---

CCC1(Br)CC=CCO1 < C=CC(Br)CC(=O)CC < CC/C(Br)=C/C=C\CO < C/C=C(\Br)C/C=C\CO
0.0, 2.2 ± 0.6, 15.6 ± 0.7, 18.5 ± 0.7